Isomers, calculated energies in kcal/mol (gas phase, electronic energies; best shapes found; ±0.6 kcal/mol)

c1c[nH]c(-c2ccco2)c1 < C1=CC(c2ccco2)=NC1 < C1=C/C(=C2/CC=CO2)N=C1 < O=CC=C=Cc1ccc[nH]1
0, 14, 24, 31

C=C1CCC(F)CN1 < C=C(N)CCC(=C)F < C=C(N)/C=C\CCF < C=C(N)CC/C=C/F < CC(=N)C[C@@H]1C[C@H]1F < C=C(N)C[C@@H]1C[C@H]1F
0, 14, 16, 18, 21, 24

OC1=C(S)CNCS1 < OC1(S)C=CNCS1 < NCSC=C=C(O)S < C#CC(O)(S)SCN
0, 1, 33, 35

C=C(C)C1CNC(=O)O1 < C=C1CC(=O)NCC1O < C=C1CC(=O)OC1CN ≈ C=C(/C=C\N)CC(=O)O < C=C(/C=C/N)CC(=O)O < NC/C=C1/COC(=O)C1 ≈ O=C1C[C@@H]2CNC[C@H]2O1 < C=C(CC=O)C(=O)CN ≈ C=C1C=C(O)OC1CN < C=C(C=C=O)C(O)CN
0, 4, 8, 8, 9, 12, 12, 25, 25, 34

N#CCC1C=CC(=O)N1 ≈ N#CCC1=CCC(=O)N1 < N#CCc1ccc(O)[nH]1 < N#CCC1C=CC(O)=N1 < N#C/C=C1/C=CC(O)N1 < N#CCC1=NC(O)C=C1 < N#CC/C(N)=C/C=C=O < N#CCc1cc[c-]([OH2+])n1
0, 0, 8, 9, 16, 23, 29, 69

CC1(N)CCC[SiH2]1 < CCC[SiH2]C(C)=N < CCC[Si@@H]1N[C@H]1C < CCC[C-](C)[NH+]=[SiH2] < C[C]N[SiH2]CCC ≈ CCC/[SiH]=C(/C)N
0, 9, 13, 28, 31, 31